Reactions found by calculation (gas phase, no zero-point energy; reactants and products apart; closed-shell steps only; from a machine-learned potential)

C/C=C\[C@@H:1]([PH2:2])[C@@:3](C)(P)C(C)=[S:4]>>C/C(=[C:3](\C)P)[SH:4].C/C=C\[CH:1]=[PH:2]
broken C1–C3, P2–H5; formed S4–H5
ΔE = 80 ± 3 kJ/mol, barrier 144 ± 3 kJ/mol

C/C=C\[C@@H](P)[C@@](C)([PH2:1])[C:2](C)=[S:3]>>C/C=C\[C@@H](P)[C@@]1(C)[PH:1][C@@:2]1(C)[SH:3]
broken P1–H4; formed P1–C2, S3–H4
ΔE = 2 ± 3 kJ/mol, barrier 193 ± 9 kJ/mol

CC(=S)[C@](C)(P)[C@@H:2](/C=C\[CH3:1])[PH2:3]>>CC(=S)C(C)(P)/[CH:2]=C/C=[CH2:1].[PH3:3]
broken C1–H4, C2–P3; formed P3–H4
ΔE = 89 ± 3 kJ/mol, barrier 236 ± 9 kJ/mol

C/C=C\[C@@H](P)[C@@](C)([PH2:1])[C:2](C)=[S:3]>>C/C=C\[C@@H](P)[C@@]1(C)[PH:1][S:3][C@H:2]1C
broken P1–H4; formed P1–S3, C2–H4
ΔE = -72 ± 3 kJ/mol, barrier 264 ± 9 kJ/mol

CN(C=O)[SH:3].O=C[C:1]1=[CH:2]CC1>>CN(C=O)[S:3][C:1]1(C=O)CC[CH2:2]1
broken S3–H4; formed C1–S3, C2–H4
ΔE = -119 ± 3 kJ/mol, barrier 180 ± 3 kJ/mol

CN(S)[CH:3]=[O:4].O=[CH:1]C1=[CH:2]CC1>>CN(S)[C@H:3]([C@@H:2]1CCC1=[C:1]=O)[OH:4]
broken C1–H5; formed C2–C3, H5–O4
ΔE = 0 ± 3 kJ/mol, barrier 233 ± 3 kJ/mol

C[C@@H:1]1[CH2:2][O:3][C@@:4]1(C)CN>>C/[CH:1]=[C:4](\C)CN.[CH2:2]=[O:3]
broken C1–C2, O3–C4
ΔE = 67 ± 2 kJ/mol, barrier 241 ± 2 kJ/mol

C[C@@H]1C[O:1][C@:2]1(CN)[CH3:3]>>CC(C[OH:1])[C:2](CN)=[CH2:3]
broken O1–C2, C3–H4; formed O1–H4
ΔE = -15 ± 2 kJ/mol, barrier 261 ± 2 kJ/mol

C[C@@H:1]1[CH2:2][O:3][C@@:4]1(C)CN>>C[C:4](CN)=[O:3].C[CH:1]=[CH2:2]
broken C1–C4, C2–O3
ΔE = 16 ± 2 kJ/mol, barrier 274 ± 2 kJ/mol

CNB[CH:4]=C=[N:3][N:2](C)C(N)=[CH2:1]>>CNB[CH:4](C#[N:3])[CH2:1]/C(N)=[N:2]/C
broken N2–N3; formed C1–C4
ΔE = -234 ± 3 kJ/mol, barrier 72 ± 3 kJ/mol

C=C(N)[N:1]([CH3:2])[N:3]=C=[CH:4]BNC>>C=C(N)[N:1]=[CH2:2].CNB[CH2:4]C#[N:3]
broken N1–N3, C2–H5; formed C4–H5
ΔE = -110 ± 3 kJ/mol, barrier 146 ± 3 kJ/mol

C=C([NH2:1])[N:2](C)N=C=CBNC>>C=C([NH-:1])[NH+:2](C)N=C=CBNC
broken N1–H3; formed N2–H3
ΔE = 185 ± 3 kJ/mol, barrier 227 ± 3 kJ/mol

ClC#C[C:2]1(C=[O:1])[CH2:3][NH:4]1>>ClC#C/[C:2](=C/[OH:1])[N:4]=[CH2:3]
broken C2–C3, N4–H5; formed O1–H5
ΔE = -43 ± 2 kJ/mol, barrier 209 ± 2 kJ/mol

O=C[C:1]1(C#CCl)[CH2:2][NH:3]1>>O=C[CH:1](C#CCl)[CH:2]=[NH:3]
broken C1–N3, C2–H4; formed C1–H4
ΔE = -46 ± 2 kJ/mol, barrier 227 ± 9 kJ/mol

ClC#CC1([CH:2]=[O:1])C[NH:3]1>>ClC#C[C@@]12C[N:3]1[C@@H:2]2[OH:1]
broken N3–H4; formed O1–H4, C2–N3
ΔE = 100 ± 2 kJ/mol, barrier 244 ± 3 kJ/mol

O=CC1(C#[C:1]Cl)C[NH:2]1>>O=CC12[C-]=[C:1](Cl)[NH+:2]1C2
formed C1–N2
ΔE = 235 ± 2 kJ/mol, barrier 247 ± 2 kJ/mol

O=C[C:1]1(C#[C:2]Cl)[CH2:3][NH:4]1>>O=C[C:1](=C=[CH:2]Cl)[CH:3]=[NH:4]
broken C1–N4, C3–H5; formed C2–H5
ΔE = -75 ± 2 kJ/mol, barrier 365 ± 9 kJ/mol

Cl/C(=C1\CCO[N:2]1[SH:3])[CH3:1]>>ClC(C1=[N:2]OCC1)=[CH2:1].[SH2:3]
broken C1–H4, N2–S3; formed S3–H4
ΔE = -8 ± 3 kJ/mol, barrier 135 ± 9 kJ/mol

C/C(Cl)=C1/CC[O:1][N:2]1S>>C/C(Cl)=C(/CC[O-:1])[N:2]=[SH+]
broken O1–N2
ΔE = 122 ± 9 kJ/mol, barrier 142 ± 9 kJ/mol

C/C(Cl)=C1/CC[O:1][N:2]1[SH:3]>>C/C(Cl)=C(/CC[OH:1])[N:2]=[S:3]
broken O1–N2, S3–H4; formed O1–H4
ΔE = -69 ± 9 kJ/mol, barrier 166 ± 3 kJ/mol

CC(N(S)[CH2:2]F)=[C:1]=O>>CC(/[N+](S)=[CH:2]\F)=[CH:1]\[O-]
broken C2–H3; formed C1–H3
ΔE = 111 ± 2 kJ/mol, barrier 179 ± 2 kJ/mol

C[C:1](=C=O)N(CF)[SH:2]>>C[CH:1](C#[O+])N(CF)[S-:2]
broken S2–H3; formed C1–H3
ΔE = 114 ± 9 kJ/mol, barrier 201 ± 2 kJ/mol

CC(N(CF)[SH:2])=[C:1]=O>>C/C(=[N+](/CF)[S-:2])[CH:1]=O
broken S2–H3; formed C1–H3
ΔE = -23 ± 2 kJ/mol, barrier 214 ± 9 kJ/mol

C[C:1](=C=[O:2])[N:3](CF)[SH:4]>>C[C:1]#C[OH:2].FC[N:3]=[S:4]
broken C1–N3, S4–H5; formed O2–H5
ΔE = 251 ± 9 kJ/mol, barrier 275 ± 2 kJ/mol

CC[C@H](C)[C@@H:2]([BH:1]C)[NH:3]C=O>>CCC(C)/[CH:2]=[N+:3](/C=O)[BH2-:1]C
broken B1–C2, N3–H4; formed B1–N3, B1–H4
ΔE = 44 ± 3 kJ/mol, barrier 216 ± 3 kJ/mol

CB[C@H]([C@@H](C)CC)[NH:1][CH:2]=O>>CB[C@H]([C@@H](C)CC)[NH2:1].[O+]#[C-:2]
broken N1–C2, C2–H3; formed N1–H3
ΔE = 65 ± 3 kJ/mol, barrier 353 ± 3 kJ/mol

NCCOC(=O)[O+:1]([CH3:2])[BH3-:3]>>NCCOC(=O)[O:1][BH2:3].[CH4:2]
broken O1–C2, B3–H4; formed C2–H4
ΔE = -178 ± 3 kJ/mol, barrier 246 ± 3 kJ/mol

CC(C)C(=[O:1])[CH:2]1C[N:3]1[OH:4]>>CC(C)/C([OH:1])=[CH:2]/C[N:3]=[O:4]
broken C2–N3, O4–H5; formed O1–H5
ΔE = 1 ± 3 kJ/mol, barrier 72 ± 3 kJ/mol

CC(C)C(=[O:1])[CH:2]1[CH2:3][N:4]1O>>CC(C)/C([OH:1])=[CH:2]/[CH:3]=[N:4]/O
broken C2–N4, C3–H5; formed O1–H5
ΔE = -98 ± 3 kJ/mol, barrier 237 ± 9 kJ/mol

CC(C)[C:1](=O)[CH:2]1C[N:3]1[OH:4]>>C1[CH:2]=[N:3]1.CC(C)[C:1](=O)[OH:4]
broken C1–C2, N3–O4; formed C1–O4
ΔE = -77 ± 3 kJ/mol, barrier 239 ± 3 kJ/mol

CC(C)C(=O)C1[CH2:1][N:2]1[OH:3]>>CC(C)C(=O)C1[CH:1]=[N:2]1.[OH2:3]
broken C1–H4, N2–O3; formed O3–H4
ΔE = -51 ± 3 kJ/mol, barrier 301 ± 3 kJ/mol

CC(C)C(=[O:1])[CH:2]1CN1O>>CC(C)/C([OH:1])=[C:2]1\CN1O
broken C2–H3; formed O1–H3
ΔE = 85 ± 3 kJ/mol, barrier 318 ± 3 kJ/mol

CSC[CH:2](C=[CH2:1])[CH2:3][SH:4]>>CSC/[CH:2]=C/[CH3:1].[CH2:3]=[S:4]
broken C2–C3, S4–H5; formed C1–H5
ΔE = 101 ± 2 kJ/mol, barrier 173 ± 2 kJ/mol

CSCC(C[SH:3])[CH:2]=[CH2:1]>>CSC[C@H]1C[S:3][C@@H:2]1[CH3:1]
broken S3–H4; formed C1–H4, C2–S3
ΔE = -25 ± 2 kJ/mol, barrier 218 ± 9 kJ/mol

C=C[CH:1](CSC)[CH2:2][SH:3]>>C=C[CH2:1]CSC.[CH2:2]=[S:3]
broken C1–C2, S3–H4; formed C1–H4
ΔE = 116 ± 2 kJ/mol, barrier 339 ± 2 kJ/mol

C=[CH:1][CH:2](CSC)[CH2:3][SH:4]>>C=[CH:1][CH2:3][CH:2](CSC)[SH:4]
broken C1–C2, C3–S4; formed C1–C3, C2–S4
ΔE = -4 ± 2 kJ/mol, barrier 347 ± 9 kJ/mol

C=C[CH:1]([CH2:2][SH:3])[CH2:4]SC>>C=C[CH:1]([CH2:2][CH2:4]SC)[SH:3]
broken C1–C4, C2–S3; formed C1–S3, C2–C4
ΔE = 0 ± 2 kJ/mol, barrier 365 ± 9 kJ/mol

C=[C:1](CC)[O:2][CH2:3][F:4]>>C=[C:1](CC)[F:4].[O:2]=[CH2:3]
broken C1–O2, C3–F4; formed C1–F4
ΔE = 65 ± 2 kJ/mol, barrier 318 ± 2 kJ/mol

CCC(=[CH2:1])[O:2][CH2:3]F>>CCC([CH2:1][CH2:3]F)=[O:2]
broken O2–C3; formed C1–C3
ΔE = -73 ± 2 kJ/mol, barrier 326 ± 2 kJ/mol

CC[C:2](=[CH2:1])[O:3]CF>>CC[C:2]#[CH:1].FC[OH:3]
broken C1–H4, C2–O3; formed O3–H4
ΔE = 135 ± 2 kJ/mol, barrier 341 ± 2 kJ/mol

C=C(C[CH3:1])O[CH2:2][F:3]>>C=C1C[CH2:1][CH2:2]O1.[FH:3]
broken C1–H4, C2–F3; formed C1–C2, F3–H4
ΔE = -10 ± 2 kJ/mol, barrier 343 ± 2 kJ/mol

C=[C:1]([CH2:2]C)[O:3]CF>>C=[C:1]=[CH:2]C.FC[OH:3]
broken C1–O3, C2–H4; formed O3–H4
ΔE = 132 ± 2 kJ/mol, barrier 350 ± 2 kJ/mol

C=[C:1](CC)[O:2][CH2:3]F>>C=[CH:1]CC.F[CH:3]=[O:2]
broken C1–O2, C3–H4; formed C1–H4
ΔE = -2 ± 2 kJ/mol, barrier 392 ± 2 kJ/mol